Computed barriers and reaction energies (gas phase, electronic energies; machine-learned potential, ±2 kJ/mol)

reactant: Cc1cc(O)[nH:2][cH:1]1
product: CC1=CC(O)=[N:2][CH2:1]1
bonds: broken N2-H3; formed C1-H3
barrier: 194 kJ/mol
reaction energy: -2 kJ/mol

reactant: Cc1c[nH:1][c:2](O)c1
product: CC1=C[CH:2](O)[N:1]=C1
bonds: broken N1-H3; formed C2-H3
barrier: 209 kJ/mol
reaction energy: 61 kJ/mol

reactant: Cc1cc([OH:2])[nH:1]c1
product: CC1=C[NH2+:1]C([O-:2])=C1
bonds: broken O2-H3; formed N1-H3
barrier: 259 kJ/mol
reaction energy: 106 kJ/mol

reactant: Cc1c[nH]c([OH:1])[cH:2]1
product: CC1=CNC(=[O:1])[CH2:2]1
bonds: broken O1-H3; formed C2-H3
barrier: 262 kJ/mol
reaction energy: -37 kJ/mol

reactant: Cc1cc([OH:2])[nH:1]c1
product: Cc1cc([OH2+:2])[n-:1]c1
bonds: broken N1-H3; formed O2-H3
barrier: 294 kJ/mol
reaction energy: 269 kJ/mol